Computed reactions, easiest found (gas phase, no zero-point energy; reactants and products apart; closed-shell steps only; machine-learned potential)

Reactant: N=C=NC(=O)N1OO1
Product: N#C/N=C(\O)N1OO1
Barrier: 31 ± 1 kcal/mol
Reaction energy: 3 ± 1 kcal/mol

Reactant: C=C(S)C=C=O.C=C([SiH3])C=O
Product: O=CC1([SiH3])CCC(S)=CC1=O
Barrier: 15 ± 1 kcal/mol
Reaction energy: -52 ± 1 kcal/mol

Reactant: C=C(S)C=C=O.C=C([SiH3])C=O
Product: O=C=CC(=S)CCC([SiH3])C=O
Barrier: 16 ± 1 kcal/mol
Reaction energy: -31 ± 1 kcal/mol

Reactant: C=C(S)C=C=O.C=C([SiH3])C=O
Product: C=C([SiH3])C(O)CC(=S)C=C=O
Barrier: 16 ± 1 kcal/mol
Reaction energy: -22 ± 1 kcal/mol

Reactant: C=C(S)C=C=O.C=C([SiH3])C=O
Product: O=CC1([SiH3])CC(=O)C=C(S)C1
Barrier: 20 ± 1 kcal/mol
Reaction energy: -49 ± 1 kcal/mol

Reactant: C=C(S)C=C=O.C=C([SiH3])C=O
Product: O=C=C=C(S)CCC([SiH3])C=O
Barrier: 22 ± 1 kcal/mol
Reaction energy: -12 ± 1 kcal/mol

Reactant: C=C(S)C=C=O.C=C([SiH3])C=O
Product: O=C=CC(S)CCC([SiH3])=C=O
Barrier: 34 ± 2 kcal/mol
Reaction energy: -25 ± 1 kcal/mol

Reactant: C=C(S)C=C=O.C=C([SiH3])C=O
Product: C=C(C=O)[SiH2]C/C(S)=C/C=O
Barrier: 48 ± 1 kcal/mol
Reaction energy: -37 ± 1 kcal/mol

Reactant: NC1=C(N)CC1
Product: C=C(N)C(=C)N
Barrier: 33 ± 1 kcal/mol
Reaction energy: -11 ± 1 kcal/mol

Reactant: NC1=C(N)CC1
Product: N=C1CC=C1N.[H][H]
Barrier: 86 ± 1 kcal/mol
Reaction energy: 28 ± 1 kcal/mol

Reactant: NC1=C(N)CC1
Product: N[C]C/C=C/N
Barrier: 86 ± 1 kcal/mol
Reaction energy: 28 ± 1 kcal/mol

Reactant: NC1=C(N)CC1
Product: CCC(N)=C=N
Barrier: 93 ± 1 kcal/mol
Reaction energy: 5 ± 1 kcal/mol

Reactant: NC1=C(N)CC1
Product: NC1=C(N)C=C1.[H][H]
Barrier: 94 ± 1 kcal/mol
Reaction energy: 73 ± 1 kcal/mol

Reactant: CC(S)=C(N)N
Product: CC([S-])C(N)=[NH2+]
Barrier: 35 ± 1 kcal/mol
Reaction energy: 8 ± 1 kcal/mol

Reactant: CC(S)=C(N)N
Product: C/C(S)=C(\[NH-])[NH3+]
Barrier: 52 ± 1 kcal/mol
Reaction energy: 39 ± 1 kcal/mol

Reactant: CC(S)=C(N)N
Product: CC(S)C(=N)N
Barrier: 56 ± 1 kcal/mol
Reaction energy: -6 ± 1 kcal/mol

Reactant: CC(S)=C(N)N
Product: C=C=C(N)N.S
Barrier: 86 ± 1 kcal/mol
Reaction energy: 41 ± 1 kcal/mol

Reactant: C/C(=C(\F)Cl)C(C)C[SiH3]
Product: C[C@@H]1C[SiH2][C@@](F)(Cl)[C@H]1C
Barrier: 61 ± 2 kcal/mol
Reaction energy: -22 ± 1 kcal/mol

Reactant: C/C(=C(\F)Cl)C(C)C[SiH3]
Product: C/C=C(\C)C(F)Cl.C=[SiH2]
Barrier: 64 ± 1 kcal/mol
Reaction energy: 39 ± 1 kcal/mol

Reactant: N[C@]12C[C@](S)(C1)C2(F)F
Product: C=C(S)CC(N)=C(F)F
Barrier: 49 ± 2 kcal/mol
Reaction energy: -12 ± 1 kcal/mol

Reactant: N[C@]12C[C@](S)(C1)C2(F)F
Product: C=C(N)C(F)(F)C(=C)S
Barrier: 51 ± 2 kcal/mol
Reaction energy: -19 ± 1 kcal/mol

Reactant: N[C@]12C[C@](S)(C1)C2(F)F
Product: CC1(S)CC(=N)C1(F)F
Barrier: 83 ± 1 kcal/mol
Reaction energy: -18 ± 1 kcal/mol

Reactant: N[C@]12C[C@](S)(C1)C2(F)F
Product: N=C1CC(S)(C(F)F)C1
Barrier: 85 ± 1 kcal/mol
Reaction energy: -20 ± 1 kcal/mol

Reactant: C=C=C1CCNC(O)S1
Product: C=CC(=S)CCNC=O
Barrier: 25 ± 1 kcal/mol
Reaction energy: -26 ± 1 kcal/mol

Reactant: C=C=C1CCNC(O)S1
Product: C=C=C(S)CCNC=O
Barrier: 32 ± 1 kcal/mol
Reaction energy: -6 ± 1 kcal/mol

Reactant: C=C=C1CCNC(O)S1
Product: C=CC(=S)CC/N=C/O
Barrier: 36 ± 1 kcal/mol
Reaction energy: -12 ± 1 kcal/mol

Reactant: C=C=C1CCNC(O)S1
Product: C=C=C(CCN)SC=O
Barrier: 42 ± 1 kcal/mol
Reaction energy: 4 ± 1 kcal/mol

Reactant: C=C=C1CCNC(O)S1
Product: C=C=C1CCN=CS1.O
Barrier: 48 ± 1 kcal/mol
Reaction energy: 6 ± 1 kcal/mol

Reactant: CC/C=N/C=O.N#C[C@@H]1S[C@@H]1F
Product: CC[C@@H]1N=COC([C@@H]2S[C@@H]2F)=N1
Barrier: 17 ± 1 kcal/mol
Reaction energy: -21 ± 1 kcal/mol

Reactant: CC/C=N/C=O.N#C[C@@H]1S[C@@H]1F
Product: CC[C@@H](/N=C\O)[C@@]1(C#N)S[C@@H]1F
Barrier: 34 ± 1 kcal/mol
Reaction energy: -19 ± 1 kcal/mol

Reactant: S=C1C[C@@H]2[C@H](Cl)[C@H]12
Product: S=C1C=CC(Cl)C1
Barrier: 18 ± 2 kcal/mol
Reaction energy: -34 ± 1 kcal/mol

Reactant: S=C1C[C@@H]2[C@H](Cl)[C@H]12
Product: C=CC(Cl)C=C=S
Barrier: 20 ± 1 kcal/mol
Reaction energy: -5 ± 1 kcal/mol

Reactant: S=C1C[C@@H]2[C@H](Cl)[C@H]12
Product: S=C1CC=C(Cl)C1
Barrier: 38 ± 2 kcal/mol
Reaction energy: -29 ± 1 kcal/mol

Reactant: S=C1C[C@@H]2[C@H](Cl)[C@H]12
Product: SC1=CC(Cl)C=C1
Barrier: 43 ± 1 kcal/mol
Reaction energy: -26 ± 1 kcal/mol

Reactant: S=C1C[C@@H]2[C@H](Cl)[C@H]12
Product: SC1=C[C@@H]2[C@H](Cl)[C@H]12
Barrier: 72 ± 1 kcal/mol
Reaction energy: 17 ± 1 kcal/mol

Reactant: C=C(C)/C([SiH3])=C(\O)N(C)O
Product: CC(C)=C([SiH3])C(=O)N(C)O
Barrier: 21 ± 1 kcal/mol
Reaction energy: -17 ± 1 kcal/mol

Reactant: C=C1C(C)=CC1(C)Cl
Product: C=C=C(C)/C=C(\C)Cl
Barrier: 42 ± 1 kcal/mol
Reaction energy: 8 ± 1 kcal/mol

Reactant: C=C1C(C)=CC1(C)Cl
Product: C=C1C=C(C)C1=C.Cl
Barrier: 46 ± 1 kcal/mol
Reaction energy: 20 ± 1 kcal/mol

Reactant: C=C1C(C)=CC1(C)Cl
Product: CC1=CC(C)=C1CCl
Barrier: 55 ± 2 kcal/mol
Reaction energy: 34 ± 1 kcal/mol

Reactant: C=C1C(C)=CC1(C)Cl
Product: C=C1[C@H]2[C@@]1(C)[C@]2(C)Cl
Barrier: 82 ± 1 kcal/mol
Reaction energy: 25 ± 1 kcal/mol

Reactant: C=C1C(C)=CC1(C)Cl
Product: CC1=C(C)[C@@]2(Cl)C[C@@H]12
Barrier: 83 ± 2 kcal/mol
Reaction energy: 20 ± 1 kcal/mol

Reactant: CPC(C)(CN)NN
Product: C=C(CN)PC.NN
Barrier: 78 ± 1 kcal/mol
Reaction energy: 22 ± 1 kcal/mol

Reactant: CPC(C)(CN)NN
Product: C/P=C(/C)NN.CN
Barrier: 78 ± 2 kcal/mol
Reaction energy: 20 ± 1 kcal/mol

Reactant: CPC(C)(CN)NN
Product: C.C/P=C(\CN)NN
Barrier: 87 ± 1 kcal/mol
Reaction energy: 11 ± 1 kcal/mol

Reactant: CPC(C)(CN)NN
Product: C=N.CPC(C)NN
Barrier: 101 ± 1 kcal/mol
Reaction energy: 25 ± 1 kcal/mol

Reactant: CPC(C)(CN)NN
Product: C.CP/C(CN)=N/N
Barrier: 104 ± 1 kcal/mol
Reaction energy: 6 ± 1 kcal/mol